Calculated start, saddle point and product (electronic energies, gas phase; machine-learned potential, ±0.8 kcal/mol)

C=C(C)C(=O)CC(=O)OC(F)(F)F → CC1=C(CC(=O)OC(F)(F)F)OC1 (ring closure (ring of 4))

20
reactant, positions in Å
O -0.931 -1.211 -0.484
C -0.368 -0.395 -1.143
C 0.014 0.998 -0.738
C -0.614 1.385 0.594
O -1.562 2.139 0.593
O 0.054 -0.615 -2.444
C -0.155 -1.859 -2.985
F -1.438 -2.163 -3.051
F 0.475 -2.801 -2.304
F 0.337 -1.823 -4.209
C -0.027 0.830 1.853
C 1.206 -0.022 1.787
C -0.637 1.133 3.002
H -0.331 1.693 -1.500
H 1.104 1.045 -0.703
H 2.053 0.528 1.376
H 1.481 -0.355 2.786
H 1.049 -0.907 1.171
H -0.261 0.765 3.947
H -1.521 1.754 3.002

20
transition state, 53.2 kcal/mol above the reactant
O -0.586 -1.253 -0.603
C -0.204 -0.306 -1.212
C -0.001 1.102 -0.723
C -0.280 1.284 0.730
O -1.015 2.299 1.123
O 0.134 -0.349 -2.559
C -0.000 -1.541 -3.217
F -1.253 -1.964 -3.226
F 0.766 -2.485 -2.696
F 0.383 -1.329 -4.464
C 0.039 0.548 1.839
C 1.061 -0.493 2.138
C -0.898 1.172 2.727
H -0.646 1.769 -1.296
H 1.023 1.394 -0.961
H 1.934 -0.388 1.494
H 1.397 -0.402 3.172
H 0.666 -1.500 2.004
H -0.627 1.478 3.736
H -1.961 1.083 2.548

20
product, 24.9 kcal/mol relative to the reactant
O 0.147 -1.328 -0.825
C 0.194 -0.243 -1.310
C -0.064 1.083 -0.664
C -0.409 1.025 0.777
O -1.010 2.156 1.331
O 0.515 -0.016 -2.641
C 0.806 -1.101 -3.425
F -0.212 -1.938 -3.512
F 1.865 -1.759 -2.984
F 1.073 -0.635 -4.632
C -0.350 0.265 1.881
C 0.125 -1.065 2.329
C -1.001 1.418 2.602
H -0.878 1.567 -1.206
H 0.813 1.714 -0.826
H 0.540 -1.628 1.500
H 0.888 -0.962 3.101
H -0.694 -1.646 2.756
H -0.398 1.943 3.340
H -2.019 1.269 2.957

Changing bonds at start, saddle and product (Å; atoms numbered as listed): O5–C13 2.77, 1.96, 1.47


NC1OCCC2=C3N=[PH]3C21Br → NC1OCCC2=C1N=[PH]=C2Br

19
reactant, positions in Å
N 1.378 -1.296 1.625
C 0.409 -0.872 0.671
O -0.845 -0.795 1.305
C -1.911 -0.690 0.374
C -1.867 0.628 -0.397
C -0.481 0.831 -0.888
C 0.155 1.194 -2.005
N 1.215 1.333 -2.618
P 2.054 0.246 -1.412
C 0.704 0.469 -0.047
Br 1.154 1.857 1.346
H 2.154 -1.772 1.191
H 1.710 -0.529 2.195
H 0.364 -1.626 -0.126
H -1.863 -1.531 -0.327
H -2.825 -0.770 0.956
H -2.143 1.443 0.275
H -2.583 0.609 -1.219
H 2.900 1.286 -0.977

19
transition state, 28.0 kcal/mol above the reactant
N 1.311 -1.525 1.393
C 0.308 -1.155 0.586
O -0.860 -0.986 1.180
C -1.921 -0.541 0.317
C -1.678 0.906 -0.108
C -0.346 0.940 -0.764
C -0.106 0.653 -2.159
N 1.098 0.360 -2.549
P 2.193 0.364 -1.173
C 0.855 0.931 -0.068
Br 1.202 1.718 1.633
H 2.217 -1.566 0.951
H 1.302 -1.115 2.315
H 0.333 -1.495 -0.445
H -1.963 -1.194 -0.556
H -2.826 -0.652 0.905
H -1.715 1.554 0.769
H -2.461 1.199 -0.803
H 2.735 1.623 -1.503

19
product, -63.5 kcal/mol relative to the reactant
N 0.490 -2.697 -0.429
C -0.172 -1.433 -0.586
O -1.245 -1.412 0.331
C -1.981 -0.203 0.269
C -1.201 0.937 0.908
C 0.181 0.955 0.341
C 0.710 -0.213 -0.368
N 1.916 -0.161 -0.839
P 2.663 1.281 -0.300
C 1.114 1.933 0.363
Br 0.894 3.593 1.194
H 1.271 -2.732 -1.072
H 0.882 -2.746 0.504
H -0.564 -1.377 -1.612
H -2.216 0.034 -0.776
H -2.912 -0.385 0.797
H -1.149 0.777 1.987
H -1.699 1.893 0.743
H 2.694 1.975 -1.528

Bond lengths, start to saddle to product (Å; atoms in order): C2–C10 1.55, 2.25, 3.73; C7–P9 2.20, 2.52, 2.46; C2–C7 3.39, 3.31, 1.52


COCC(=O)CC(=O)C#N → COC/C(O)=C/C(=O)C#N ([1,3] hydrogen shift)

17
reactant, positions in Å
O -0.397 -1.784 -0.577
C 0.173 -0.725 -0.535
C -0.046 0.323 -1.619
C -1.077 1.333 -1.186
O -1.594 1.371 -0.101
C 1.141 -0.329 0.564
O 1.285 -1.273 1.571
C 0.169 -1.308 2.445
C -1.429 2.332 -2.216
N -1.670 3.104 -3.045
H -0.397 -0.167 -2.529
H 0.871 0.866 -1.863
H 2.120 -0.184 0.100
H 0.818 0.647 0.957
H 0.019 -0.331 2.912
H 0.397 -2.042 3.211
H -0.740 -1.602 1.919

17
transition state, 55.2 kcal/mol above the reactant
O -0.276 -1.552 -0.728
C 0.369 -0.491 -0.541
C 0.040 0.435 -1.636
C -1.013 1.339 -1.257
O -1.634 1.300 -0.204
C 1.232 -0.262 0.645
O 1.230 -1.291 1.576
C 0.061 -1.280 2.387
C -1.378 2.344 -2.280
N -1.649 3.143 -3.071
H -0.628 -0.963 -1.733
H 0.814 0.794 -2.303
H 2.251 -0.126 0.270
H 0.915 0.700 1.072
H -0.013 -0.337 2.934
H 0.163 -2.101 3.087
H -0.840 -1.419 1.789

17
product, -5.1 kcal/mol relative to the reactant
O -1.243 -0.165 0.563
C -0.146 0.317 0.005
C -0.123 0.833 -1.258
C -1.327 0.871 -2.031
O -2.421 0.450 -1.651
C 1.076 0.242 0.873
O 1.473 -1.089 1.091
C 0.880 -1.687 2.233
C -1.225 1.463 -3.375
N -1.126 1.929 -4.428
H -1.967 -0.084 -0.103
H 0.797 1.206 -1.677
H 1.896 0.749 0.370
H 0.870 0.753 1.820
H 1.115 -1.111 3.131
H 1.313 -2.678 2.319
H -0.201 -1.769 2.129

Changing bonds at start, saddle and product (Å; atoms numbered as listed): C3–H11 1.09, 1.55, 2.36; O1–H11 2.54, 1.22, 0.99